Computed barriers and reaction energies (electronic energies, gas phase; products apart; ±0.7 kcal/mol)

CSC#C/C(=[N:1]\C)[O:2][CH2:3][OH:4]>>CSC#CC([NH:1]C)=[O:2].[CH2:3]=[O:4]
broken O2–C3, O4–H5; formed N1–H5
Ea = 18.3 kcal/mol   reaction energy 5.4 kcal/mol

CS[C:2]#C/C(=N\[CH3:1])OCO>>CS[CH:2]=C=C(N=[CH2:1])OCO
broken C1–H3; formed C2–H3
Ea = 45.2 kcal/mol   reaction energy 15.4 kcal/mol

CSC#C/C(=[N:1]\C)[O:2][CH2:3]O>>CSC#CC([N:1](C)[CH2:3]O)=[O:2]
broken O2–C3; formed N1–C3
Ea = 51.0 kcal/mol   reaction energy -13.8 kcal/mol

C/N=C(\C#CSC)[O:1][CH2:2][OH:3]>>C/N=C(\C#CSC)[OH:1].[CH2:2]=[O:3]
broken O1–C2, O3–H4; formed O1–H4
Ea = 54.8 kcal/mol   reaction energy 17.8 kcal/mol

C/N=C(/OC[OH:3])[C:1]#[C:2]SC>>C/N=C1/OC[O:3]/[C:1]1=[CH:2]/SC
broken O3–H4; formed C1–O3, C2–H4
Ea = 61.4 kcal/mol   reaction energy -11.7 kcal/mol